[R]C=CC(=O)OC with chloride (substitution at carbon): computed barriers for 10 substituents R (gas phase, electronic energies; relative to the pair in contact; products in contact; closed-shell steps only; lowest routes found; from a machine-learned potential, ±0.7 kcal/mol)

R = 2-hydroxyethyl: COC(=O)/C=C/CCO.[Cl-] → CCl.O=C([O-])/C=C/CCO

| R | barrier relative to R = H (kcal/mol) | reaction energy (kcal/mol) |
|---|---|---|
| carboxy | -4.3 | 1.8 |
| 4-chlorophenyl | -2.4 | 4.5 |
| H | 0.0 | 8.5 |
| cyclobutyl | 2.1 | 10.5 |
| dihydroxyboryl | 16.2 | 24.4 |
| difluoromethyl | 40.0 | 6.7 |
| benzyl | 41.2 | 6.8 |
| methyl | 41.8 | 11.1 |
| fluoro | 41.8 | 7.4 |
| 2-hydroxyethyl | 42.1 | 2.1 |
(R = H: 22.4 kcal/mol)